Lowest calculated barriers found (electronic energies, gas phase; reactants and products apart; closed-shell steps only; from a machine-learned potential, ±0.03 eV)

From COC(=O)OC(Cl)CCl
- COC(=O)Cl.O=CCCl: barrier 2.35 eV, energy change +0.95 eV
- COC(=O)O.Cl/C=C\Cl: barrier 2.41 eV, energy change +0.75 eV
- COC(=O)O/C=C/Cl.Cl: barrier 2.50 eV, energy change +0.93 eV
- COC(=O)OCC(Cl)Cl: barrier 2.99 eV, energy change +0.13 eV
- C=C(Cl)OC(=O)OC.Cl: barrier 3.39 eV, energy change +0.95 eV
- COC(=O)OC(C)(Cl)Cl: barrier 3.41 eV, energy change +0.15 eV

From C=C(C=N)NC.SN=C1CNC1
- C=C(NC)C(N)N(S)C1=CNC1: barrier 1.48 eV, energy change -0.20 eV
- CNC(C)(C=N)N1CC(=NS)C1: barrier 2.00 eV, energy change -0.57 eV
- C/N=C(/C=N)CN(S)C1CNC1: barrier 2.40 eV, energy change -0.23 eV
- C=CNC.N=CN1CC(=NS)C1: barrier 3.00 eV, energy change -0.04 eV

From C=CC(CF)C(OC)OC
- C=CC(=C)C(OC)OC.F: barrier 2.67 eV, energy change +0.42 eV
- C=CC(C=O)CF.COC: barrier 3.30 eV, energy change +0.55 eV
- CO[C@@H]1OC[C@@H](C)[C@@H]1CF: barrier 3.79 eV, energy change -1.05 eV
- C.C=CC(CF)C(=O)OC: barrier 4.20 eV, energy change -0.81 eV

From CCO/C(C)=C(\C)CN
- C=C(C)C(=C)OCC.N: barrier 2.32 eV, energy change +0.32 eV
- C=C=C(C)CN.CCO: barrier 3.32 eV, energy change +1.27 eV
- CCO[C@@H](C)[C@]1(C)CN1: barrier 3.48 eV, energy change +0.43 eV